Isomers by computed energy, kcal/mol (gas phase, electronic energies; best shapes found; machine-learned potential, ±0.5 kcal/mol)

CC(C)C1=NOCCC1  0.0
C=CC/C(=N\O)C(C)C  8.8
CC(C)[C@@]1(N=O)C[C@@H]1C  27.7

C=NC(=C)C(C)=S  0.0
CCC1=NCC1=S  1.1
C=NC(=C=S)CC  7.3
C=NC1(C=S)CC1  11.2
C/N=C1/C(=S)C1C  30.1

CO[C@@]1([C@@H](F)Cl)CC(=N)N1S  0.0
CO/C(=C(/F)Cl)N(S)C(C)=N  8.9
C=C(N)N(S)/C(OC)=C(\F)Cl  18.3

CC(C)=CC1[BH2-][SH+]1  0.0
B/C=C/C(C)(C)S  4.7
CC(C)(S)C1BC1  20.4